Loss of ethylene: 6 computed examples (gas phase, electronic energies; products apart; closed-shell steps only; ±0.03 eV)

reaction energy, barrier in eV
- C#CN(CC)N(C)C → C=C.C=C=NN(C)C: 0.27, 2.11
- C=C(N)N(C=O)CC → C/C(N)=N/C=O.C=C: 0.58, 2.37
- CCC/N=C(\C)C(N)SC → C=C.C=N[C@@H](C)[C@@H](N)SC: 1.41, 2.74
- C=NCC(C)N(C)CC → C=C.C=NCC(C)NC: 0.81, 3.05
- CCOC(=N)N1CBN(C)S1 → C=C.CN1BCN(C(=N)O)S1: 0.76, 3.06
- C=CC(O)(ON=C)C1CCC1 → C=C.C=NOC(=O)C1CCC1: 0.28, 3.57